Calculated reactions, lowest barriers found (gas phase, no zero-point energy; relative to separate molecules; closed-shell steps only; machine-learned potential, ±0.6 kcal/mol)

reaction, barrier, reaction energy (kcal/mol)
C/C=C\CCl.C=P >> CPC(C)/C=C/Cl  16.4  -29.1
C/C=C\CCl.C=P >> C=CC(CCl)PC  21.9  -27.6
C/C=C\CCl.C=P >> CC(/C=C/Cl)CP  22.4  -23.9
C/C=C\CCl.C=P >> C=CC(C)CPCl  34.8  -42.8
BC.C#CC/C=C/C >> CB/C=C/C/C=C/C  -2.9  -51.3
BC.C#CC/C=C/C >> C=C(BC)C/C=C/C  -0.7  -49.0
BC.C#CC/C=C/C >> C=C1C[C@@H]1[C@@H](C)BC  35.8  -27.2
CON1CC[C@@H](C)[C@H]1N >> CONCCC(C)C=N  64.4  12.7
CON1CC[C@@H](C)[C@H]1N >> CCCCN(C=N)OC  99.6  7.7
C=C(C)S(C)=O.C=P >> C=C(CPC)S(C)=O  14.5  -28.5
C=C(C)S(C)=O.C=P >> C=C(C)[S+](C)CP[O-]  15.7  -14.1
C=C(C)S(C)=O.C=P >> C=PCC(C)S(C)=O  24.9  -26.5
C=C(C)S(C)=O.C=P >> C=C(C)[S+]([CH2-])OPC  35.4  -7.5
C=C(C)S(C)=O.C=P >> C[C-]1CPCO[S+]1C  37.2  -1.4
C=C(C)S(C)=O.C=P >> C=PO[S+](C)[C-](C)C  39.6  -17.1
C/C=C\OC.C=CC(=C)OC >> COC1=CC[C@@H](C)[C@@H](OC)C1  27.3  -42.9
C/C=C\OC.C=CC(=C)OC >> C=CC(CCC(=C)OC)OC  37.1  -20.6
C=C(C)C(C)=O.C=CN(C)C >> C=C(CCCN(C)C)C(C)=O  33.7  -17.0
C=C(C)C(C)=O.C=CN(C)C >> C=C(N(C)C)C(C)(C)C(C)=O  90.9  -19.5